[1,2] shift of a group: 12 computed examples (electronic energies, gas phase; closed-shell steps only; from a machine-learned potential)

barrier, reaction energy in kcal/mol
O=C(O)C[C@@H]1CC[C@@H]([N+](=O)[O-])C1=O>>O=NO[C@@H]1CC[C@@H](CC(=O)O)C1=O  64.5 ± 0.9  0.5 ± 0.9
O=C1[C@H](C2CC2)CC[C@@H]1[N+](=O)[O-]>>O=NO[C@H]1CC[C@@H](C2CC2)C1=O  61.6 ± 0.9  1.6 ± 0.8
CC1PCP1#[N+][O-]>>CC1P=[N+]([O-])CP1  52.1 ± 2.1  -18.3 ± 2.1
O=C1CCCC1[N+](=O)[O-]>>O=NOC1CCCC1=O  60.8 ± 0.6  1.2 ± 0.6
O=[N+]([O-])C=S>>O=NOC=S  37.6 ± 0.4  -11.6 ± 0.4
SSSC1=C=NC=CC=N1>>SSS[C]c1ncccn1  29.6 ± 0.8  -19.5 ± 0.7
C=C1CCCC1SN(C)C>>C=C1CCC[CH-][S+]1N(C)C  81.4 ± 0.7  43.2 ± 0.7
Nc1ccc([C@@H]2CC[C@H]([N+](=O)[O-])C2=O)cc1>>Nc1ccc([C@@H]2CC[C@H](ON=O)C2=O)cc1  67.5 ± 1.2  2.2 ± 1.1
N[C@@]12N=C[C@@H](NC(=O)S1)C2=S>>NC1=[N+]=C[C@H]2NC(=O)S[C@@]12[S-]  9.1 ± 0.8  2.8 ± 0.8
N#CC=S>>[C-]#[N+]C=S  55.8 ± 0.3  19.4 ± 0.3
COC([O-])(/C=C/S(C)(=O)=O)OC>>COC(=O)C(C=S(C)(=O)[O-])OC  4.4 ± 0.8  -3.5 ± 0.8
CONC(C)(Br)CN>>C[NH+]([O-])C(C)(Br)CN  76.1 ± 0.6  17.2 ± 0.6